Calculated reactions, lowest barriers found (gas phase, no zero-point energy; relative to separate molecules; machine-learned potential, ±0.04 eV)

FSC1=C(Br)C1.NC(N)=CC=O

| product | reaction energy (eV) | barrier (eV) | kind |
|---|---|---|---|
| NC1(N)C=CO[C@@]2(Br)C[C@@]12SF | -1.28 | 0.70 | [4+2] cycloaddition |
| NC(N)=C[C@@H](O)[C@]1(SF)C=C1Br | -0.08 | 1.70 | addition |